Calculated reactions (gas phase, no zero-point energy; machine-learned potential, ±0.6 kcal/mol)

reaction, barrier (kcal/mol)
CCC(F)OC(C)(C)C >> C/C=C/OC(C)(C)C.F  52.3
CCC(F)OC(C)(C)C >> C=C(C)C.CCC(O)F  62.4
CCC(F)OC(C)(C)C >> C/C=C/F.CC(C)(C)O  79.7
CCC(F)OC(C)(C)C >> CC(CF)OC(C)(C)C  90.5